Computed reactant, transition state and product (gas phase, no zero-point energy; machine-learned potential, ±1.3 kcal/mol)

CC1=C2OC(C1)C2=C=O → C[C@@]12[C]O[C@@H](C1)C2=C=O ([1,2] shift of a group)

Reactant (Å):
C 1.1 -0.9 -1.5
C -0.1 -0.4 -0.9
C -0.4 1.0 -0.6
O -1.7 1.0 -0.0
C -1.1 0.3 1.0
C -0.8 -1.1 0.3
C 0.2 1.1 0.8
C 0.8 2.1 1.4
O 1.5 2.8 2.0
H 0.9 -1.3 -2.5
H 1.6 -1.6 -0.9
H 1.8 -0.0 -1.7
H -1.6 0.3 2.0
H -0.1 -1.8 0.7
H -1.8 -1.6 0.1

Transition state (Å), 3.4 kcal/mol above it:
C 1.2 -0.7 -1.4
C -0.1 -0.3 -0.8
C -0.5 1.0 -0.7
O -1.8 1.0 -0.1
C -1.2 0.3 1.0
C -0.9 -1.1 0.3
C 0.1 1.0 0.7
C 1.0 1.8 1.3
O 1.8 2.5 1.8
H 0.9 -1.3 -2.4
H 1.7 -1.4 -0.8
H 1.8 0.1 -1.7
H -1.7 0.3 2.0
H -0.2 -1.8 0.8
H -1.8 -1.6 -0.1

Product (Å), at -31.5 kcal/mol:
C 1.2 -0.5 -1.4
C 0.1 -0.0 -0.5
C -1.0 0.9 -1.1
O -1.8 1.1 -0.1
C -1.2 0.3 1.0
C -0.9 -1.0 0.2
C 0.2 0.6 0.8
C 1.1 1.4 1.5
O 2.0 1.9 2.1
H 0.8 -1.0 -2.3
H 1.9 -1.2 -0.8
H 1.8 0.4 -1.7
H -1.8 0.4 1.9
H -0.3 -1.7 0.8
H -1.7 -1.5 -0.3

Bond lengths, start to saddle to product (Å; atoms in order): C3–C7 1.54, 1.61, 2.35; C2–C7 2.27, 2.01, 1.54


CC1=NCCSC1 → C=NC(=C)C.C=S (retro-[4+2] cycloaddition)

Reactant (Å):
C 0.4 -1.7 -1.6
C -0.0 -0.7 -0.6
N -0.1 -1.0 0.7
C -0.5 0.1 1.6
C 0.5 1.2 1.5
S 0.6 1.9 -0.1
C -0.4 0.7 -1.0
H -0.3 -1.8 -2.4
H 0.6 -2.6 -1.1
H 1.3 -1.3 -2.0
H -1.5 0.5 1.3
H -0.6 -0.3 2.6
H 0.2 2.0 2.2
H 1.5 0.8 1.8
H -1.4 0.9 -0.9
H -0.1 0.8 -2.1

Transition state (Å), 54.7 kcal/mol above it:
C 0.5 -1.6 -1.6
C -0.2 -0.7 -0.7
N -0.1 -1.0 0.7
C -0.6 -0.2 1.6
C 0.8 1.6 1.4
S 0.9 1.9 -0.2
C -0.9 0.4 -1.1
H 0.2 -1.5 -2.6
H 0.4 -2.6 -1.3
H 1.6 -1.4 -1.5
H -1.4 0.5 1.4
H -0.4 -0.5 2.6
H 0.2 2.1 2.1
H 1.6 1.0 1.9
H -1.6 1.0 -0.5
H -0.8 0.7 -2.2

Product (Å), at 44.9 kcal/mol:
C 0.4 -1.4 -1.2
C -0.5 -0.4 -0.5
N -0.3 -0.4 0.9
C -1.4 -0.5 1.6
C 2.1 1.4 0.9
S 2.0 2.2 -0.4
C -1.3 0.5 -1.1
H 0.2 -1.3 -2.3
H 0.1 -2.4 -0.9
H 1.4 -1.2 -1.0
H -2.4 -0.6 1.2
H -1.3 -0.5 2.7
H 1.6 1.7 1.9
H 2.6 0.4 1.0
H -1.8 1.3 -0.5
H -1.3 0.6 -2.2

Bond lengths, start to saddle to product (Å; atoms in order): C4–C5 1.53, 2.32, 3.99; S6–C7 1.82, 2.47, 3.74